Computed activation energies (gas phase, electronic energies; machine-learned potential)

From CC[C@](C)(NC)N[C@@H]1CO1
1. CCC(C)(/N=C/CO)NC; Ea = 31.3 ± 0.7 kcal/mol
2. CCC(C)(NC)NCC=O; Ea = 36.8 ± 0.7 kcal/mol
3. CCC(C)(/N=C/OC)NC; Ea = 63.1 ± 2.1 kcal/mol
4. CCC(C)(NC)NC(C)=O; Ea = 69.2 ± 2.1 kcal/mol
5. CC.CN/C(C)=N/C1CO1; Ea = 91.4 ± 0.7 kcal/mol  (loss of ethane)
6. C/N=C(\C)NC1CO1.CC; Ea = 96.4 ± 0.7 kcal/mol  (loss of ethane)